Loss of methanethiol: 9 computed examples (gas phase, electronic energies; products apart; closed-shell steps only; ±2 kJ/mol)

barrier, reaction energy in kJ/mol
CSC(O)/C=C/C=O | CS.O=C/C=C/C=O | 208 | 59
CCNNC(O)(CC)SC | CCN/N=C(\O)CC.CS | 138 | 22
C=CC(CC)(ON)SC | C=C/C(=C/C)ON.CS | 220 | 89
CSC1(C)COCO1 | C=C1COCO1.CS | 254 | 102
CS[C@@H](O)/C=C/C(=O)[C@H]1CO1 | CS.O=C/C=C/C(=O)C1CO1 | 201 | 59
CSC1CNSN1 | C1=NSNC1.CS | 199 | 57
CSC(N)CN(C)O | CN(O)CC=N.CS | 223 | 81
CCC(N)(N)CSC | CCC(=N)CN.CS | 281 | 85
CSC(N)CN(C)O | CN(O)/C=C/N.CS | 322 | 98